Lowest calculated barriers found (gas phase, no zero-point energy; products apart; closed-shell steps only; from a machine-learned potential)

reactant: COCC1(C)CCCCC1
product: C=O.CC1(C)CCCCC1
barrier: 88.4 ± 2.0 kcal/mol
reaction energy: +8.6 ± 0.4 kcal/mol

reactant: COCC1(C)CCCCC1
product: C.COCC1=CCCCC1
barrier: 97.0 ± 2.0 kcal/mol
reaction energy: +19.1 ± 0.4 kcal/mol

reactant: COCC1(C)CCCCC1
product: CCC1(OC)CCCCC1
barrier: 102.4 ± 0.4 kcal/mol
reaction energy: -0.8 ± 0.4 kcal/mol